Calculated relative energies of isomers, kcal/mol (gas phase, no zero-point energy; best shapes found; machine-learned potential)

CC1C=CC(=O)N1  0
CC1=NC(=O)CC1  1 ± 1
CC1C=CC(O)=N1  11 ± 1
C=CC(C)N=C=O  16 ± 1
C=C/C=N/C(C)=O  23 ± 1
C/C=C/COC#N  40 ± 1
C/C=C\COC#N  42 ± 1
C=C/C(C)=N\[C]O  62 ± 1
C[C@H]1[C@H]2CN1C2=O  69 ± 1

O=C1CCC(Oc2ccccc2)=N1  0
C=CC(N=C=O)Oc1ccccc1  20 ± 1
O=C=N/C=C\CC1C=CC=CC1=O  28 ± 1
C=CC1=NC(=O)[C@H]2C=CC=C[C@@H]2O1  34 ± 1

CNOC(C)(O)C(C)=N  0
C=C(N)C(C)(O)ONC  4 ± 1
CNO[C@]1(C)O[C@]1(C)N  15 ± 1
CNOC(C)([O-])C(C)=[NH2+]  37 ± 1

CC(=O)C(C)(C#N)CCl  0
C=C(O)C(C)(C#N)CCl  11 ± 1
C[C@]1(O)[C@@H](Cl)[C@]1(C)C#N  19 ± 1
CC(=O)[C@]1(C)C(=N)[C@@H]1Cl  41 ± 1

CCP(O)C(C)C(C)=N  0
CCP(O)/C(C)=C(/C)N  1 ± 1
CC[PH]1(O)C/C1=C(\C)N  47 ± 1

CC=C1NC(=O)C(=O)N1  0
CC1C(=N)OC(=N)C1=O  19 ± 1
C/C=[NH+]/C(=O)NC#C[O-]  86 ± 2
C[C@H]1N[C@@]12NC(=C=O)O2  103 ± 1
CC1N/C1=[NH+]\C([O-])=C=O  106 ± 2